Substituent effects on [R]C=CC1CC1, computed (gas phase, no zero-point energy; closed-shell steps only; lowest routes found; machine-learned potential)

R = fluoromethyl: FC/C=C/C1CC1 → C=CC/C=C/CF

| R | barrier (kcal/mol) | reaction energy (kcal/mol) |
|---|---|---|
| dimethylamino | 60.6 ± 2.1 | -5.1 ± 0.6 |
| dimethylphosphino | 60.7 ± 2.1 | -5.3 ± 0.6 |
| methylthio | 61.0 ± 2.1 | -5.6 ± 0.5 |
| fluoromethyl | 61.2 ± 2.1 | -5.3 ± 0.5 |
| allyl | 61.5 ± 2.0 | -5.2 ± 0.3 |
| isopropyl | 61.8 ± 2.0 | -5.5 ± 0.3 |
| cyanomethyl | 62.1 ± 2.1 | -5.3 ± 0.6 |
| propargyl | 62.1 ± 2.0 | -5.5 ± 0.3 |
| chloromethyl | 62.1 ± 2.1 | -4.2 ± 0.5 |
| bromo | 62.4 ± 2.1 | -4.3 ± 0.4 |
| trifluoromethoxy | 63.0 ± 2.1 | -4.7 ± 0.7 |
| tert-butyl | 63.3 ± 2.0 | -4.7 ± 0.4 |